Calculated reaction energies (gas phase, no zero-point energy; reactants and products apart; closed-shell steps only; machine-learned potential, ±0.6 kcal/mol)

{
  "reactant": "CO[C@@H]1CC[C@@]1(Cl)OC",
  "reactions_kcal_mol": [
    {
      "product": "COC1=CCC1OC.Cl",
      "reaction_energy": 23,
      "type": "loss of hydrogen chloride"
    },
    {
      "product": "C=C.CO/C=C(\\Cl)OC",
      "reaction_energy": 32,
      "type": "retro-[2+2] cycloaddition"
    },
    {
      "product": "COC(C)CCC(=O)Cl",
      "reaction_energy": -30
    }
  ]
}

* * *

{
  "reactant": "CC/C(C=O)=N/C#N",
  "reactions_kcal_mol": [
    {
      "product": "CC/C=N/C#N.[C-]#[O+]",
      "reaction_energy": -1,
      "type": "loss of carbon monoxide"
    },
    {
      "product": "CCC(=C=O)N=C=N",
      "reaction_energy": 12,
      "type": "[1,5] hydrogen shift"
    },
    {
      "product": "CC[C@@]12N=C=N[C@@H]1O2",
      "reaction_energy": 70
    },
    {
      "product": "N=C=NC1(C=O)CC1",
      "reaction_energy": 11
    }
  ]
}

* * *

{
  "reactant": "COC(C#N)[O+]=[SiH-]",
  "reactions_kcal_mol": [
    {
      "product": "COC1(C#N)[O+]=[Si-]1.[H][H]",
      "reaction_energy": 25,
      "type": "loss of hydrogen"
    }
  ]
}

* * *

{
  "reactant": "FC(/C=C\\Cl)=C\\Cl",
  "reactions_kcal_mol": [
    {
      "product": "FC1=C[C@@H](Cl)[C@H]1Cl",
      "reaction_energy": 6,
      "type": "ring closure (ring of 4)"
    },
    {
      "product": "ClC=C=C=CCl.F",
      "reaction_energy": 35,
      "type": "loss of hydrogen fluoride"
    },
    {
      "product": "F/C(Cl)=C\\C=C/Cl",
      "reaction_energy": -4
    }
  ]
}

* * *

{
  "reactant": "CCCC12OCCCC1[BH2-][SH+]2",
  "reactions_kcal_mol": [
    {
      "product": "BSC1(CCC)CCCCO1",
      "reaction_energy": -22
    }
  ]
}

* * *

{
  "reactant": "C/N=C/C(C)C(N)=O",
  "reactions_kcal_mol": [
    {
      "product": "CN[C@@H]1OC(=N)[C@@H]1C",
      "reaction_energy": 22
    },
    {
      "product": "C/N=C/C(C)C(=N)O",
      "reaction_energy": 12,
      "type": "[1,3] hydrogen shift"
    },
    {
      "product": "C/N=C/C(C)=C(\\N)O",
      "reaction_energy": 14,
      "type": "[1,3] hydrogen shift"
    },
    {
      "product": "C=N[C@@H]1[C@@H](C)[C@@]1(N)O",
      "reaction_energy": 38
    },
    {
      "product": "CC/C=N/C.N=C=O",
      "reaction_energy": 18,
      "type": "loss of isocyanic acid"
    }
  ]
}

* * *

{
  "reactant": "SC#CC[C@@]12C[C@@H]1OC=N2",
  "reactions_kcal_mol": [
    {
      "product": "[S-]C#CC[C@@]12C[C@@H]1OC=[NH+]2",
      "reaction_energy": 26,
      "type": "[1,6] hydrogen shift"
    },
    {
      "product": "SC#CCC1=NCOC=C1",
      "reaction_energy": -8
    },
    {
      "product": "S=C=CC[C@@]12C[C@@H]1OC=N2",
      "reaction_energy": -12
    },
    {
      "product": "C=C/C(CC#CS)=N\\C=O",
      "reaction_energy": -5
    }
  ]
}

* * *

{
  "reactant": "C=C[BH-]([NH2+]C1=C(N)C1C)C(C)=O",
  "reactions_kcal_mol": [
    {
      "product": "C=C[BH-]([NH2+]C1=C(N)C1C)C(=C)O",
      "reaction_energy": 13,
      "type": "[1,3] hydrogen shift"
    }
  ]
}

* * *

{
  "reactant": "C=CC(C)(CBr)C(=O)CF",
  "reactions_kcal_mol": [
    {
      "product": "C/C(=C\\CC(=O)CF)CBr",
      "reaction_energy": -6,
      "type": "[1,3] shift of a group"
    },
    {
      "product": "C=CC(C)(CBr)/C(O)=C\\F",
      "reaction_energy": 13,
      "type": "[1,3] hydrogen shift"
    },
    {
      "product": "C=C=C(C)CBr.O=CCF",
      "reaction_energy": 37
    }
  ]
}

* * *

{
  "reactant": "N=C(O)/C=C\\O.O=C=CC1=NN1",
  "reactions_kcal_mol": [
    {
      "product": "[O-]C(=C\\C1=NN1)/[NH+]=C(O)/C=C\\O",
      "reaction_energy": -2,
      "type": "addition"
    }
  ]
}

* * *

{
  "reactant": "C=C(CNCO)NC",
  "reactions_kcal_mol": [
    {
      "product": "CNC1(C)CNCO1",
      "reaction_energy": -9
    },
    {
      "product": "C=C(CN)NC.C=O",
      "reaction_energy": 18,
      "type": "loss of formaldehyde"
    },
    {
      "product": "C=NCC(=C)NC.O",
      "reaction_energy": 12,
      "type": "loss of water"
    },
    {
      "product": "CNC1CNCOC1",
      "reaction_energy": 3
    }
  ]
}

* * *

{
  "reactant": "CC[C@@]12CC(=O)[C@@H]1[C@@H](F)[C@H]2C",
  "reactions_kcal_mol": [
    {
      "product": "C=C(CC)[C@H](C)[C@H](F)C=C=O",
      "reaction_energy": -2
    },
    {
      "product": "C=C=O.CCC1=C[C@@H](F)[C@H]1C",
      "reaction_energy": 25,
      "type": "retro-[2+2] cycloaddition"
    },
    {
      "product": "CC[C@@]1(CC=O)C=C(F)[C@H]1C",
      "reaction_energy": 4
    },
    {
      "product": "CC[C@@]12[C@@H]([C@@H](F)[C@H]1C)[C@@H]2C=O",
      "reaction_energy": 6
    }
  ]
}